Loss of water: 10 computed examples (gas phase, electronic energies; products apart; closed-shell steps only; machine-learned potential)

barrier, reaction energy in kJ/mol
CNC(O)(C[SiH3])CC1=CC1>>C/N=C(/C[SiH3])CC1=CC1.O  214 ± 3  45 ± 3
C=CCCC(O)NC>>C=CCC/C=N/C.O  216 ± 2  41 ± 2
C[C@H](CN)[C@@H](C=S)[C@H](O)[SiH3]>>CC(CN)/C(C=S)=C\[SiH3].O  246 ± 3  17 ± 3
CC/C(C)=C(\Cl)CC(N)O>>CC/C(C)=C(Cl)/C=C/N.O  249 ± 3  51 ± 3
CCN(O)CCCl>>CC/N=C/CCl.O  251 ± 2  -96 ± 2
N/N=C/CCO>>C=C/C=N/N.O  295 ± 2  44 ± 2
C[C@H](O)[C@@](C)(Cl)Br>>C=CC(C)(Cl)Br.O  314 ± 2  74 ± 2
OC(Br)CCS>>O.SC/C=C/Br  327 ± 2  79 ± 2
C=CC(O)C1=CCC1>>C=C=CC1=CCC1.O  328 ± 1  77 ± 1
C=CC(O)/C(C)=N/O>>C=C/C=C(\C)N=O.O  360 ± 2  87 ± 2